Computed reactions and their energies (electronic energies, gas phase; reactants and products apart; closed-shell steps only; machine-learned potential)

reaction, reaction energy (eV)
C=C(F)B(CS)SO>>CC1(F)CSB1SO  -0.71 ± 0.02
C=C(F)B(CS)SO>>CC1(F)[S+]2C[B-]21SO  -0.07 ± 0.02
C=C(F)B(CS)SO>>C/C(F)=[B-](\CS)[S+]=O  1.14 ± 0.09
C=C(F)B(CS)SO>>C=C(F)BSO.C=S  1.52 ± 0.02
C=C(F)B(CS)SO>>C#CB(CS)SO.F  0.85 ± 0.02
COC(F)OC=S>>COC=O.FC=S  0.23 ± 0.02
COC(F)OC=S>>COCF.O=C=S  -0.74 ± 0.02
COC(F)OC=S>>C=S.COC(=O)F  0.06 ± 0.02
COC(F)OC=S>>CSC=O.O=CF  -0.51 ± 0.02
COC(F)OC=S>>F[C@H]1OC[C@@H](S)O1  -0.53 ± 0.02
COC(F)OC=S>>CF.O=COC=S  0.35 ± 0.02
COC(F)OC=S>>C.O=C(F)OC=S  -0.33 ± 0.02
C=CC1(C)ON=C(C=N)O1>>CC1=CCN(C(=O)C=N)O1  -0.18 ± 0.03
C=CC1(C)ON=C(C=N)O1>>C=C=C(C)O/N=C(\O)C=N  1.18 ± 0.03
C=CC1(C)ON=C(C=N)O1>>CC1=CCC(C=N)(N=O)O1  0.66 ± 0.03
C=CC1(C)ON=C(C=N)O1>>C[C@]12OC3=CNC[C@H]1N3O2  3.09 ± 0.03
C=CC1(C)ON=C(C=N)O1>>C=CC(=C)OC(C=N)N=O  1.75 ± 0.03
C=CC1(C)ON=C(C=N)O1>>CC12CCN=CC(=NO1)O2  0.37 ± 0.03
CN(C)C(O)=S.NC#CO>>CN(C)C(=O)S/C(O)=C/N  -2.49 ± 0.03
CN(C)C(O)=S.NC#CO>>CN(C)C(O)(S)C(N)=C=O  -1.07 ± 0.03
CN(C)C(O)=S.NC#CO>>C/N=C(\O)S/C(N)=C(/C)O  -2.02 ± 0.03